Computed reactions, easiest found (gas phase, electronic energies; products apart)

Start: CON1[SiH2]C1=C(C)C
1. CO[SiH2]C1=NC1(C)C; Ea = 65 ± 2 kJ/mol, ΔE -267 ± 2 kJ/mol

Start: CC(C)CC(CF)[SiH2]Cl
1. C=CCC(C)C.F[SiH2]Cl; Ea = 120 ± 3 kJ/mol, ΔE -92 ± 3 kJ/mol
2. C=C(CC(C)C)[SiH2]Cl.F; Ea = 252 ± 3 kJ/mol, ΔE 41 ± 3 kJ/mol  (loss of hydrogen fluoride)
3. CC(C)CC(=[SiH2])CF.Cl; Ea = 349 ± 3 kJ/mol, ΔE 305 ± 3 kJ/mol  (loss of hydrogen chloride)

Start: CN[C@@H](S)O[C@@H](C)[SiH3]
1. C[NH2+][C@@H]([S-])O[C@@H](C)[SiH3]; Ea = 126 ± 2 kJ/mol, ΔE 64 ± 2 kJ/mol  ([1,3] hydrogen shift)
2. CC(O)[SiH3].CNC=S; Ea = 153 ± 2 kJ/mol, ΔE 0 ± 2 kJ/mol
3. C/N=C\S.CC(O)[SiH3]; Ea = 191 ± 2 kJ/mol, ΔE 48 ± 2 kJ/mol
4. CC[SiH2]NC.O=CS; Ea = 191 ± 2 kJ/mol, ΔE -99 ± 2 kJ/mol
5. C=C[SiH3].CNC(O)S; Ea = 273 ± 2 kJ/mol, ΔE 53 ± 2 kJ/mol
6. CN[C@@H](S)[OH+][C@@H](C)[SiH2-]; Ea = 282 ± 2 kJ/mol, ΔE 277 ± 2 kJ/mol  ([1,3] hydrogen shift)

Start: O=C(O)C/C=C/Cl
1. C=CCCl.O=C=O; Ea = 201 ± 2 kJ/mol, ΔE -21 ± 2 kJ/mol  (loss of carbon dioxide)
2. OC(O)=C/C=C/Cl; Ea = 305 ± 2 kJ/mol, ΔE 84 ± 2 kJ/mol  ([1,3] hydrogen shift)
3. C/C=C/Cl.O=C=O; Ea = 315 ± 2 kJ/mol, ΔE -28 ± 2 kJ/mol  (loss of carbon dioxide)
4. O[C@@H]1C=C[C@@H](Cl)O1; Ea = 382 ± 9 kJ/mol, ΔE 67 ± 2 kJ/mol